C=C[N+](=O)[O-] with 6 partners: lowest computed barriers found (electronic energies, gas phase; relative to separate molecules; products in contact; from a machine-learned potential, ±2 kJ/mol)

| partner | products | barrier (kJ/mol) | reaction energy (kJ/mol) |
|---|---|---|---|
| formaldehyde oxide | O=[N+]([O-])C1CCOO1 | -14 | -277 |
| diazomethane | O=[N+]([O-])C1CCN=N1 | 31 | -152 |
| hydroxyborane | CC(BO)[N+](=O)[O-] | 56 | -166 |
| hydrazoic acid | O=[N+]([O-])C1CN=NN1 | 80 | -114 |
| phosphine | C=CN1O[PH3]O1 | 123 | -9 |
| trimethylamine | C=C=[N+]([O-])[O-].C[NH+](C)C | 136 | 129 |